Calculated relative energies of isomers, kJ/mol (electronic energies, gas phase; best shapes found; machine-learned potential, ±2 kJ/mol)

| isomer | energy |
|---|---|
| CCC(=O)NCP | 0 |
| CCC1NCPO1 | 17 |
| CC/C(O)=N\CP | 58 |
| CCC1=NC[PH3]O1 | 90 |
| CCC1(O)NCP1 | 98 |
| C/C=C(/O)NCP | 110 |